Calculated relative energies of isomers, kcal/mol (gas phase, electronic energies; best shapes found; machine-learned potential, ±0.7 kcal/mol)

CC(=O)C(Cl)CCS(C)=O  0.0
C/C(O)=C(\Cl)CCS(C)=O  6.2
C=C(O)C(Cl)CCS(C)=O  12.6
CC(=O)C(Cl)C[CH-][S+](C)O  28.0
[CH2-][S+](O)CCC(Cl)C(C)=O  30.5
C[S+]1[CH-]CC(Cl)C(C)(O)O1  33.2
C/C([O-])=C(\Cl)CC[S+](C)O  40.7

---

CC1=NCCC1=O  0.0
CC1=NCC=C1O  9.2
CC1=C(O)CC=N1  12.9
CC1=NC=CC1O  17.8
C/C=N\C(C)=C=O  31.1